Computed activation energies (gas phase, electronic energies; relative to separate molecules; machine-learned potential)

CCC1=C(C)[C@H](O)[C@H]1Cl
* CCC(=C\Cl)/C(C)=C/O, barrier 27.1 ± 0.6 kcal/mol  (ring opening)
* C=C1C(CC)=CC1O.Cl, barrier 50.1 ± 0.6 kcal/mol  (loss of hydrogen chloride)
* CCC1=C(C)C(O)=C1.Cl, barrier 62.2 ± 0.7 kcal/mol  (loss of hydrogen chloride)
* CC[C@@H]1[C@H](Cl)[C@H]2O[C@@]12C, barrier 75.8 ± 0.6 kcal/mol
* CC/C(CCl)=C(\C)C=O, barrier 78.7 ± 0.6 kcal/mol
* C/C=C(\CC)C(Cl)C=O, barrier 79.3 ± 0.6 kcal/mol
* C/C=C(/CC)C(Cl)C=O, barrier 80.5 ± 2.1 kcal/mol

C/N=C/C1CN1
* C=[NH+][CH-]/C=N/C, barrier 40.3 ± 0.4 kcal/mol  (ring opening)
* C=N/C=C\NC, barrier 49.7 ± 0.5 kcal/mol
* CN[C@H]1[C@@H]2CN21, barrier 50.3 ± 0.5 kcal/mol
* CN/C=C\C=N, barrier 57.9 ± 2.0 kcal/mol
* C/N=[C-]/C1C[NH2+]1, barrier 67.9 ± 0.4 kcal/mol  ([1,3] hydrogen shift)
* CN/C=C1\CN1, barrier 71.3 ± 0.4 kcal/mol  ([1,3] hydrogen shift)
* C=N/C=C/CN, barrier 83.8 ± 0.4 kcal/mol

C[C@H]1NC(=O)[C@@H](O)C1=S
* C[C@H]1NC(=O)[C@]1(S)C=O, barrier 39.5 ± 0.7 kcal/mol
* C[C@H]1N[C@@]2(O)O[C@H]2C1=S, barrier 44.6 ± 0.6 kcal/mol
* C[C@H]1N=C(O)[C@@H](O)C1=S, barrier 52.1 ± 0.6 kcal/mol  ([1,3] hydrogen shift)
* CC1[NH2+]C(=O)C(O)=C1[S-], barrier 65.5 ± 0.6 kcal/mol  (hydrogen shift)
* CC1NC(O)=C(O)C1=S, barrier 70.8 ± 0.6 kcal/mol  ([1,3] hydrogen shift)
* CC1S/C1=C\O.N=C=O, barrier 71.0 ± 0.7 kcal/mol  (loss of isocyanic acid)
* C[C@H]1N2C(=O)[C@@H](O)[C@]12S, barrier 78.8 ± 0.6 kcal/mol

CC1=C2SC12.COc1ncc(C)nn1
* COC1(C2=C(C)C=[S+]2)N=CC(C)=N[N-]1, barrier 12.0 ± 1.0 kcal/mol

CC(O)CCCl.C[SiH](C)N=N
* CC(O)CC/N=N\[SiH](C)C.Cl, barrier 53.5 ± 0.8 kcal/mol
* CCC(C)O.C[SiH](C)[N+]#N.[Cl-], barrier 61.4 ± 0.9 kcal/mol  (loss of chloride)
* CCC(C)O.C[Si](C)(Cl)N=N, barrier 69.8 ± 0.8 kcal/mol

O=C=C1CCCNS1
* N=CCCC(=S)C=O, barrier 49.3 ± 0.6 kcal/mol
* O=C1NCCCC1=S, barrier 53.3 ± 0.6 kcal/mol  ([1,3] shift of a group)
* O=C=CCCCN=S, barrier 65.1 ± 0.6 kcal/mol
* C=CCC(=C=O)SN, barrier 76.4 ± 0.6 kcal/mol
* C=CCNSC#CO, barrier 90.5 ± 0.6 kcal/mol
* C=NSC(=C=O)CC, barrier 100.4 ± 0.6 kcal/mol

C=C1CCC(S)=C(C)/C1=C\F
* CC1=C(S)CCC2=C1C(F)C2, barrier 39.0 ± 0.8 kcal/mol  (ring closure (ring of 4))
* C=C1CC=C(S)C(C)=C1CF, barrier 72.1 ± 0.8 kcal/mol  ([1,5] hydrogen shift)
* C=C1CC[C@]2(S)C(C)=C1[C@H]2F, barrier 74.2 ± 0.8 kcal/mol  (ring closure (ring of 4))

C=CC1OC=CCS1
* C=CC=O.C=CC=S, barrier 31.7 ± 0.6 kcal/mol  (retro-[4+2] cycloaddition)
* O=CC1CC=CSC1, barrier 33.3 ± 0.6 kcal/mol  ([3,3] sigmatropic shift)